Calculated barriers for different R in [R]CS with hydroxyborane (gas phase, electronic energies; reactants and products apart; lowest routes found; machine-learned potential, ±0.018 eV)

R = hydroxy: BO.OCS → OBC(O)S.[H][H]

| R | barrier (eV) | reaction energy (eV) |
|---|---|---|
| chloro | 1.87 | -0.04 |
| chloromethyl | 1.87 | 0.12 |
| 2-hydroxyethyl | 1.89 | 0.06 |
| hydroxy | 1.90 | -0.02 |
| mercapto | 1.91 | 0.04 |
| ethyl | 1.93 | 0.07 |
| fluoro | 1.98 | 0.03 |
| trifluoromethyl | 2.00 | 0.07 |
| cyanomethyl | 2.01 | 0.04 |
| aminomethyl | 2.01 | 0.10 |